Computed reactions, easiest found (electronic energies, gas phase; products apart; machine-learned potential, ±1.8 kJ/mol)

**Br[C@H]1[C@H]2OCN12**
  BrC1C=NCO1   barrier 35 kJ/mol   ΔE -198 kJ/mol
  BrC1C=N1.C=O   barrier 206 kJ/mol   ΔE 42 kJ/mol  (retro-[2+2] cycloaddition)